Easiest reactions found, calculated (gas phase, no zero-point energy; ±1 kcal/mol)

**CC(C)(C)[C@@H]1C(=O)NC(=O)[C@@H]1C1CC1**
  CC(C)(C)[C@@H]1C(O)=NC(=O)[C@@H]1C1CC1   activation energy 53.6 kcal/mol   reaction energy 16.8 kcal/mol
  CC(C)(C)[C@@H]1C(=O)N=C(O)[C@@H]1C1CC1   activation energy 54.2 kcal/mol   reaction energy 16.3 kcal/mol